Loss of ethylene, calculated barrier and reaction energy (electronic energies, gas phase; products apart, ions in contact; closed-shell steps only; ±0.03 eV)

barrier, reaction energy in eV
CCC(C=O)[SiH](C)C → C=C.C[SiH](C)/C=C\O: 2.65, 1.42
CCN1C=C1OC=S → C=C.S=COC1=NC1: 1.25, -0.51
C=C(C(C)Br)P(CF)OCC → C=C.C=C(C(C)Br)P(O)CF: 2.80, 0.76
C1=C/C(=C\C2CC2)[S+]=C1 → C1=C[C@@H]2[C@H]3[CH+][C@@]23S1.C=C: 3.16, 2.60
C=CC(CCC)C(=C)NCC → C=C.C=CC(CCC)C(C)=N: 2.50, 0.81
CC[C@@](C)(Cl)[C@H](CO)[C@H](C)O → C=C.C[C@H](O)[C@@H](CO)[C@H](C)Cl: 4.97, 1.11